Calculated start, saddle point and product (gas phase, electronic energies; from a machine-learned potential, ±0.6 kcal/mol)

CCN(C)C(=S)CO → CCN(C)C1(S)CO1

Reactant (Å):
C 0.833 -1.994 -0.061
C 1.189 -0.516 -0.064
N 0.103 0.308 -0.591
C -0.046 0.350 -2.037
C -0.778 0.950 0.182
S -2.038 1.841 -0.427
C -0.575 0.850 1.689
O -1.595 1.446 2.426
H -0.026 -2.180 0.580
H 1.673 -2.583 0.306
H 0.588 -2.338 -1.065
H 2.063 -0.335 -0.688
H 1.441 -0.180 0.936
H 0.067 1.372 -2.398
H -1.035 0.000 -2.328
H 0.718 -0.285 -2.478
H -0.503 -0.205 1.968
H 0.387 1.323 1.928
H -2.162 1.902 1.779

Transition state (Å), 49 kcal/mol above it:
C 0.664 -1.924 0.303
C 1.270 -0.611 -0.163
N 0.231 0.312 -0.632
C -0.266 0.099 -1.993
C -0.384 1.126 0.195
S -1.595 2.230 -0.414
C -0.317 1.056 1.691
O -1.575 0.539 1.829
H -0.052 -1.744 1.102
H 1.448 -2.589 0.661
H 0.144 -2.423 -0.516
H 1.960 -0.759 -0.991
H 1.820 -0.126 0.638
H -0.144 0.998 -2.591
H -1.320 -0.167 -1.963
H 0.307 -0.707 -2.443
H 0.490 0.396 2.037
H -0.150 2.054 2.129
H -2.224 1.966 0.779

Product (Å), at 34 kcal/mol:
C 0.789 -1.861 0.380
C 1.297 -0.548 -0.209
N 0.279 0.369 -0.711
C -0.530 -0.194 -1.785
C -0.456 1.111 0.228
S -1.028 2.658 -0.504
C -0.243 1.040 1.671
O -1.430 0.473 1.079
H 0.103 -1.694 1.208
H 1.631 -2.453 0.737
H 0.264 -2.450 -0.369
H 1.956 -0.766 -1.053
H 1.899 -0.008 0.520
H -1.098 0.597 -2.267
H -1.230 -0.957 -1.431
H 0.137 -0.641 -2.520
H 0.438 0.315 2.098
H -0.405 1.935 2.257
H -2.067 2.799 0.327

Bond lengths, start to saddle to product (Å; atoms in order): O8–H19 0.97, 1.89, 2.53; C5–O8 2.44, 2.11, 1.44; S6–H19 2.21, 1.37, 1.34


C=C=N[C@H](OC)[C@@H](C)N → CC#N.CO/C=C(\C)N

Reactant (Å):
C 1.166 -2.366 -1.934
C 0.257 -1.798 -1.175
N -0.655 -1.341 -0.508
C -0.543 -0.098 0.270
O -1.431 0.843 -0.252
C -2.788 0.445 -0.160
C 0.853 0.510 0.292
C 0.844 1.910 0.890
N 1.725 -0.428 0.999
H 1.835 -3.098 -1.512
H 1.247 -2.090 -2.972
H -0.839 -0.367 1.293
H -2.991 -0.412 -0.800
H -3.043 0.187 0.872
H -3.382 1.295 -0.477
H 1.199 0.559 -0.743
H 1.860 2.307 0.908
H 0.210 2.583 0.320
H 0.474 1.880 1.917
H 1.628 -0.297 1.999
H 2.692 -0.237 0.775

Transition state (Å), 34 kcal/mol above it:
C 1.270 -1.273 -1.937
C 0.000 -1.653 -1.562
N -1.026 -1.750 -0.989
C -0.607 -0.111 0.624
O -1.533 0.759 0.257
C -2.877 0.277 0.344
C 0.768 0.231 0.463
C 1.067 1.709 0.257
N 1.589 -0.494 1.419
H 2.073 -1.972 -1.751
H 1.366 -0.642 -2.810
H -0.896 -0.949 1.242
H -3.009 -0.538 -0.364
H -3.083 -0.068 1.356
H -3.516 1.118 0.100
H 1.085 -0.279 -0.590
H 2.108 1.828 -0.038
H 0.435 2.130 -0.522
H 0.899 2.275 1.174
H 1.685 0.022 2.283
H 2.519 -0.631 1.044

Product (Å), at -15 kcal/mol:
C 1.215 -1.590 -1.817
C -0.144 -2.040 -1.544
N -1.219 -2.397 -1.317
C -0.561 0.238 0.804
O -1.542 0.944 0.165
C -2.829 0.367 0.313
C 0.696 0.683 0.864
C 1.132 1.993 0.300
N 1.746 -0.139 1.355
H 1.855 -2.450 -2.002
H 1.220 -0.952 -2.697
H -0.848 -0.728 1.205
H -2.848 -0.645 -0.094
H -3.126 0.345 1.364
H -3.518 0.995 -0.242
H 1.596 -1.035 -0.962
H 1.831 1.843 -0.525
H 0.275 2.557 -0.058
H 1.648 2.587 1.057
H 1.394 -0.955 1.838
H 2.346 0.367 1.991

Bond lengths, start to saddle to product (Å; atoms in order): N3–C4 1.47, 2.34, 3.45; C7–H16 1.09, 1.21, 2.66; C1–H16 3.16, 1.68, 1.09


C=C=CN(N)NC → C=C/C=N\N.C=N

Reactant (Å):
C 1.448 -0.384 2.553
C 1.101 0.024 1.358
C 0.782 0.524 0.185
N -0.520 0.881 -0.230
N -1.555 0.399 0.597
N -0.811 0.591 -1.592
C -0.544 -0.788 -1.977
H 1.550 -1.438 2.780
H 1.652 0.319 3.350
H 1.556 0.738 -0.541
H -1.760 1.119 1.276
H -1.229 -0.417 1.109
H -0.269 1.243 -2.142
H -1.215 -1.437 -1.417
H 0.487 -1.113 -1.804
H -0.779 -0.894 -3.034

Transition state (Å), 36 kcal/mol above it:
C 1.518 -1.057 1.543
C 1.023 -0.231 0.645
C 0.746 1.027 0.169
N -0.515 1.470 0.050
N -1.398 0.808 0.887
N -0.963 0.446 -1.676
C -0.659 -0.870 -1.423
H 1.523 -2.126 1.384
H 1.939 -0.687 2.471
H 1.476 1.556 -0.429
H -2.183 1.413 1.068
H -0.965 0.477 1.739
H -0.221 0.874 -2.228
H -1.512 -1.458 -1.101
H 0.124 -0.904 -0.466
H -0.035 -1.372 -2.162

Product (Å), at -30 kcal/mol:
C 2.561 -1.331 1.550
C 1.304 -0.904 1.372
C 1.015 0.393 0.776
N -0.130 0.963 0.650
N -1.243 0.286 1.117
N -2.026 0.731 -3.596
C -1.900 0.335 -2.393
H 2.771 -2.303 1.970
H 3.403 -0.710 1.276
H 1.850 0.955 0.373
H -1.980 0.957 1.261
H -1.083 -0.242 1.966
H -1.399 1.515 -3.769
H -2.507 -0.500 -2.056
H 0.481 -1.553 1.639
H -1.222 0.775 -1.664

Changing bonds at start, saddle and product (Å; atoms numbered as listed): N4–N6 1.42, 2.06, 4.66; C7–H15 1.09, 1.24, 5.05; C2–H15 3.42, 1.58, 1.08